Calculated start, saddle point and product (electronic energies, gas phase; ±2 kcal/mol)

NO[C@H](N=S)C1=C[C@@H]1N → NO[C@@H]1N(S)[C@]12C=C2N

Reactant (Å):
N 0.501 1.808 -2.644
O -0.185 1.519 -1.431
C 0.275 0.332 -0.850
N 0.025 -0.798 -1.767
S 0.693 -2.164 -1.390
C -0.482 0.107 0.395
C -1.351 0.484 1.276
C -0.674 -0.831 1.532
N 0.356 -0.906 2.544
H 1.491 1.853 -2.412
H 0.366 0.992 -3.237
H 1.352 0.384 -0.640
H -2.052 1.211 1.639
H -1.249 -1.742 1.357
H 1.001 -1.656 2.330
H -0.050 -1.117 3.446

Transition state (Å), 22.9 kcal/mol above it:
N 0.635 1.812 -2.675
O 0.144 1.809 -1.336
C 0.431 0.591 -0.718
N -0.220 -0.520 -1.377
S 0.202 -1.965 -0.754
C -0.351 0.425 0.528
C -1.522 0.260 1.154
C -0.500 -0.626 1.504
N 0.195 -1.039 2.627
H 1.641 1.666 -2.604
H 0.249 0.970 -3.098
H 1.507 0.451 -0.550
H -2.553 0.552 1.243
H -0.565 -1.806 0.568
H 1.070 -1.483 2.391
H -0.350 -1.621 3.246

Product (Å), at -2.1 kcal/mol:
N 0.572 1.572 -2.732
O 0.177 1.765 -1.370
C 0.501 0.660 -0.612
N -0.337 -0.552 -0.867
S 0.598 -2.015 -0.805
C -0.423 0.188 0.407
C -1.506 0.543 1.320
C -0.522 -0.186 1.801
N 0.135 -0.795 2.819
H 1.578 1.408 -2.709
H 0.142 0.688 -3.000
H 1.572 0.477 -0.515
H -2.423 1.085 1.452
H -0.391 -2.817 -1.211
H 0.758 -1.532 2.538
H -0.415 -1.013 3.632

Changing bonds at start, saddle and product (Å; atoms numbered as listed): C8–H14 1.09, 1.51, 4.00; N4–C6 2.40, 2.13, 1.48; S5–H14 3.39, 1.54, 1.34